Calculated reaction path (gas phase, no zero-point energy; from a machine-learned potential, ±0.02 eV)

N[C@@H](O)C[C@@H]1C=CO1 → NC(O)C/C=C/C=O (ring opening)

Start (Å)
N -1.382 -1.356 1.238
C -0.816 -0.042 1.275
O -0.593 0.341 2.636
C 0.489 -0.012 0.495
C 0.275 -0.169 -0.985
C 1.428 0.105 -1.919
C 0.736 1.162 -2.354
O -0.380 1.041 -1.548
H -2.280 -1.359 1.701
H -0.781 -1.994 1.745
H -1.531 0.646 0.816
H -0.262 1.243 2.647
H 1.006 0.933 0.669
H 1.134 -0.816 0.859
H -0.336 -1.036 -1.224
H 2.366 -0.365 -2.145
H 0.813 1.961 -3.074

Saddle point (Å), 1.10 eV above the start
N -1.291 -1.442 1.199
C -0.731 -0.143 1.391
O -0.474 0.073 2.779
C 0.554 -0.010 0.587
C 0.321 -0.038 -0.881
C 1.306 0.288 -1.871
C 0.536 1.136 -2.621
O -0.542 1.423 -1.952
H -2.193 -1.507 1.651
H -0.690 -2.140 1.622
H -1.457 0.592 1.033
H -0.202 0.986 2.905
H 1.085 0.904 0.858
H 1.218 -0.846 0.841
H -0.573 -0.560 -1.199
H 2.356 0.052 -1.878
H 0.666 1.512 -3.632

Product (Å), -1.03 eV from the start
N -1.469 -1.115 1.388
C -0.409 -0.182 1.597
O 0.154 -0.377 2.896
C 0.663 -0.361 0.524
C 0.160 -0.040 -0.843
C 0.710 0.870 -1.653
C 0.161 1.147 -2.997
O -0.792 0.576 -3.478
H -2.205 -0.967 2.065
H -1.125 -2.058 1.518
H -0.830 0.826 1.532
H 0.812 0.304 3.055
H 1.526 0.264 0.766
H 0.991 -1.404 0.567
H -0.719 -0.574 -1.185
H 1.583 1.437 -1.352
H 0.681 1.934 -3.568

Bond lengths, start to saddle to product (Å; atoms in order): C5-O8 1.49, 2.01, 2.87